Loss of ammonia, calculated (electronic energies, gas phase; products apart; closed-shell steps only; from a machine-learned potential, ±0.6 kcal/mol)

reaction energy in kcal/mol
BN[C@H](C)[C@@H](P)CN → BNC(C)C(=C)P.N: 15.4
CC(C)=C(Br)CPN → CC(C)=C(Br)C=P.N: 25.8
CPN(N)CC1=C(C)S1 → C/P=N/CC1=C(C)S1.N: -6.3
CCC(N)(O)CO → C/C=C(\O)CO.N: 19.2
CC(N)=C=O → C=C=C=O.N: 27.9
CC1COC(NN)=C1N → CC1COC(=N)C1=N.N: -22.3